Computed activation energies (electronic energies, gas phase; closed-shell steps only)

reaction, barrier (kcal/mol)
NNC1CCOCC1=C=O >> NN1[C@H]2CCOC[C@]21C=O  51.3 ± 2.1
NNC1CCOCC1=C=O >> O=C1NN[C@H]2CCOC[C@H]12  55.8 ± 0.7
NNC1CCOCC1=C=O >> C=C(C=O)C(CC=O)NN  60.0 ± 0.7
NNC1CCOCC1=C=O >> NN1C(=O)[C@H]2COCC[C@H]21  62.0 ± 0.7
NNC1CCOCC1=C=O >> NN1C(O)=C2COCCC21  71.6 ± 0.7
NNC1CCOCC1=C=O >> NN.O=C=C1C=CCOC1  73.5 ± 0.7
NNC1CCOCC1=C=O >> N.N=C1CCOCC1=C=O  81.2 ± 0.7
NNC1CCOCC1=C=O >> CCOCC(=C=O)/C=N\N  108.5 ± 0.7